Calculated reactions, lowest barriers found (electronic energies, gas phase; products apart; from a machine-learned potential, ±0.4 kcal/mol)

reactant: CC(C)C(=N)O
product: CC(C)C(N)=O
barrier: 34.0 kcal/mol
reaction energy: -11.3 kcal/mol

reactant: CC(C)C(=N)O
product: CC(C)C#N.O
barrier: 63.5 kcal/mol
reaction energy: +8.2 kcal/mol

reactant: CC(C)C(=N)O
product: CC(C)=C(N)O
barrier: 75.6 kcal/mol
reaction energy: +12.5 kcal/mol

reactant: CC(C)C(=N)O
product: CC(C)=C=N.O
barrier: 83.7 kcal/mol
reaction energy: +35.0 kcal/mol

reactant: CC(C)C(=N)O
product: CCC.N=C=O
barrier: 86.2 kcal/mol
reaction energy: +5.5 kcal/mol